NCS with 6 partners: lowest computed barriers found (gas phase, electronic energies; reactants and products apart; closed-shell steps only; from a machine-learned potential, ±0.5 kcal/mol)

| partner | products | barrier (kcal/mol) | reaction energy (kcal/mol) |
|---|---|---|---|
| formonitrile oxide | NCS/C=N\O | 18 | -32 |
| hydroxyborane | NCS[BH2-][OH2+] | 20 | 4 |
| hydrogen chloride | NCCl.S | 30 | -1 |
| 2-methoxybutadiene | C=CC(C)(OC)SCN | 38 | -15 |
| formic acid | O.O=CNCS | 41 | -5 |
| methanethiol | CSCS.N | 65 | -7 |